Easiest reactions found, calculated (gas phase, no zero-point energy; relative to separate molecules; products in contact; closed-shell steps only; from a machine-learned potential, ±0.8 kcal/mol)

Reactions of CCCS(=O)(=O)Cl.CN(C)C
1. CCC=S(=O)([O-])Cl.C[NH+](C)C; Ea = 68 kcal/mol   ΔE +20 kcal/mol

---

Reactions of C1=C[C@H]2CO[C@@H]12.C=C=CN1CN1
1. C(#CN1CN1)C[C@H]1C[C@H]2CO[C@H]21; Ea = 36 kcal/mol   ΔE -27 kcal/mol